Loss of methanethiol, calculated (gas phase, electronic energies; products apart; closed-shell steps only; ±0.5 kcal/mol)

(reaction energy; kcal/mol)
C=C(C)[C@H](C)[C@H](N)CS>>C=C(C)C(C)C=N.CS  +20.1
CS/C(N)=N\O>>CS.NC#[N+][O-]  +43.9
O=C(CS)NO>>CS.O=C=NO  +29.4
CCC(OC)(OC)SC>>CC=C(OC)OC.CS  +21.9
CNC(C)(SC)C(C)=S>>C=C(NC)C(C)=S.CS  +19.1
CCC(Br)C(=O)SC>>CCC(Br)=C=O.CS  +40.6
CS/C(N)=N\O>>CS.N=C=NO  +34.1
C=CC(S)CS>>C=CC=S.CS  +18.8